Isomers by computed energy, kcal/mol (gas phase, electronic energies; best shapes found; from a machine-learned potential)

| isomer | energy |
|---|---|
| OCC1CCPC1 | 0.0 |
| CC1(CO)CCP1 | 14.6 ± 0.5 |
| C=C(CO)CCP | 21.3 ± 0.5 |
| CC1(CCP)CO1 | 27.4 ± 0.5 |

| isomer | energy |
|---|---|
| C=C1OCC=C2[C@@H]1CC[C@H]2C | 0.0 |
| C=CC(C)C1=CC(=C)OCC1 | 10.4 ± 0.4 |
| C[C@@H]1[C@H]2CCC3=C[C@@]12CCO3 | 50.4 ± 0.5 |
| C[C@@H]1[C@@H]2CCC3=C[C@]12CCO3 | 51.6 ± 0.5 |

| isomer | energy |
|---|---|
| C/C=C/P(C)CC=C=C=O | 0.0 |
| C/C=C/P(C)/C=C\C#CO | 16.6 ± 0.7 |
| C=[P+](/C=C/C)CCC#C[O-] | 54.0 ± 2.1 |

| isomer | energy |
|---|---|
| CCCN(C=O)N(C)C | 0.0 |
| CN(C)N1CCCOC1 | 18.9 ± 0.6 |
| [CH]N(CCCO)N(C)C | 57.0 ± 0.6 |

| isomer | energy |
|---|---|
| CC[C@@H](C=O)[C@](F)(C=O)ON | 0.0 |
| CC[C@@H](C=O)[C@@](F)(C=O)ON | 1.1 ± 0.8 |
| C/C=C1/CO[C@@H](O)[C@]1(F)ON | 2.9 ± 0.8 |
| C/C=C(/CO)C(F)(C=O)ON | 11.7 ± 0.8 |

| isomer | energy |
|---|---|
| NC1=N[C@H](Cl)C[C@@H]1Br | 0.0 |
| N[C@@]1(Cl)N=CC[C@@H]1Br | 9.7 ± 0.6 |
| N[C@H]1C[C@H](Br)C(Cl)=N1 | 12.0 ± 0.6 |
| N[C@@H]1N=CC[C@@]1(Cl)Br | 16.0 ± 0.6 |

| isomer | energy |
|---|---|
| CBNCCC(C)=O | 0.0 |
| CBNC(C)C(C)=O | 0.5 ± 0.6 |
| C[BH2-][NH+]1CC1C(C)=O | 48.0 ± 0.6 |
| C=C(O)C1C[NH+]1[BH2-]C | 59.9 ± 0.6 |
| C[BH2-]C/[NH+]=C/C(C)=O | 71.3 ± 0.6 |

| isomer | energy |
|---|---|
| C=C(C)C(=[NH2+])C(=C)[O-] | 0.0 |
| CC1(C)C(N)=C1C=O | 7.3 ± 0.6 |
| C=C(C)/C(N)=C1/CO1 | 14.5 ± 0.6 |

| isomer | energy |
|---|---|
| OB(O)c1ccnc(O)c1 | 0.0 |
| O=c1cc(B(O)O)cc[nH]1 | 0.7 ± 0.7 |
| O=C1CC(B(O)O)=CC=N1 | 23.6 ± 0.7 |
| O=C1CC2(C=CN1)OB2O | 45.4 ± 0.7 |
| O=C1C=C(B(O)O)C=[C-][NH2+]1 | 83.0 ± 0.7 |

| isomer | energy |
|---|---|
| C=C1C=C/C(=C/N)C1=O | 0.0 |
| C=C=CC(C=N)C=C=O | 53.5 ± 0.6 |
| C=C=C[C@@H]1C(=C=O)[C@@H]1N | 71.2 ± 0.6 |